Calculated reactions, lowest barriers found (electronic energies, gas phase; reactants and products apart; closed-shell steps only)

Start: COC(C)(F)OCCP

| product | reaction energy (kcal/mol) | barrier (kcal/mol) |
|---|---|---|
| CC(=O)F.COCCP | 5 ± 1 | 68 ± 1 |
| C=C(F)OCCP.CO | 30 ± 1 | 74 ± 1 |
| C=C(F)OC.OCCP | 30 ± 1 | 75 ± 1 |
| C=COC(C)(F)OC.P | 24 ± 1 | 79 ± 1 |
| C=P.COC(C)(F)OC | 26 ± 1 | 85 ± 1 |
| C=O.CC(F)OCCP | 21 ± 1 | 93 ± 1 |

---

Start: CN1CCB1O

| product | reaction energy (kcal/mol) | barrier (kcal/mol) |
|---|---|---|
| CCN(C)B=O | -3 ± 1 | 58 ± 1 |
| CNCCB=O | 11 ± 1 | 58 ± 1 |
| C=NCCBO | 24 ± 1 | 61 ± 1 |
| C=C.CN=BO | 37 ± 1 | 74 ± 2 |
| C=NB(O)CC | 1 ± 1 | 75 ± 2 |
| C/N=C/CBO | 18 ± 1 | 78 ± 1 |

---

Start: CC[Si](C)(N)S.OC=S

| product | reaction energy (kcal/mol) | barrier (kcal/mol) |
|---|---|---|
| CC[Si](C)(N)OC=S.S | -6 ± 1 | 32 ± 1 |
| CC.C[Si](N)(S)OC=S | -25 ± 1 | 37 ± 1 |
| C.CC[Si](N)(S)OC=S | -25 ± 1 | 40 ± 1 |

---

Start: CC(C)(F)COCO

| product | reaction energy (kcal/mol) | barrier (kcal/mol) |
|---|---|---|
| C=O.CC(C)(F)CO | 16 ± 1 | 48 ± 1 |
| CC(C)=COCO.F | 14 ± 1 | 60 ± 1 |
| CC(C)(F)COC=O.[H][H] | 10 ± 1 | 84 ± 1 |

---

Start: N=C1N=C=CC=C1O

| product | reaction energy (kcal/mol) | barrier (kcal/mol) |
|---|---|---|
| N#C/C=C\C(O)=C=N | -17 ± 2 | 11 ± 2 |

---

Start: CC(Cl)OC(=O)CO

| product | reaction energy (kcal/mol) | barrier (kcal/mol) |
|---|---|---|
| CC=O.O=C(Cl)CO | 21 ± 1 | 40 ± 1 |
| C=CCl.O=C(O)CO | 19 ± 1 | 55 ± 1 |
| C[C@@H](Cl)O[C@@]1(O)CO1 | 32 ± 1 | 59 ± 1 |
| O=C(CO)OCCCl | 3 ± 1 | 80 ± 1 |
| CC(Cl)O/C(O)=C\O | 26 ± 1 | 80 ± 1 |